Addition: 15 computed examples (gas phase, electronic energies; relative to separate molecules; closed-shell steps only)

barrier, reaction energy in kcal/mol
- CO/C=C/[N+](=O)[O-].CS → COC(C[N+](=O)[O-])SC: 42.4 ± 0.6, -21.2 ± 0.6
- C1=COPC1.C[Si]1(O)CC1=S → C[Si@]1(O[C@H]2CCPO2)CC1=S: 41.1 ± 0.8, -18.7 ± 0.8
- N=CN1OC1S.O=c1ooc(S)c1Cl → N=CN1O[C@H]1S[C@]1(O)OOC(S)=C1Cl: 37.5 ± 1.0, 7.6 ± 1.0
- C1CC2=C(OO2)S1.NN1C/C1=C\O → NN1C[C@]1(C=O)[C@]12OO[C@H]1CCS2: 8.3 ± 1.0, -79.4 ± 0.9
- ClC1CC=CO1.N=C(Cl)CS → N=C(Cl)CS[C@H]1CC[C@@H](Cl)O1: 40.2 ± 0.8, -23.5 ± 0.8
- C/C=C/CCO.FC1OC1=S → C[C@H](/C=C/CO)[C@]1(S)O[C@@H]1F: 28.6 ± 0.8, -20.5 ± 0.8
- COC/C=C/[N+](=O)[O-].S → COCC(S)C[N+](=O)[O-]: 51.6 ± 0.6, -22.9 ± 0.6
- O=[N+]([O-])/C=C/[SiH3].P → [O-]/[N+](O)=C/C([SiH3])P: 35.0 ± 0.6, -12.7 ± 0.5
- N#CC/C=C/[N+](=O)[O-].P → N#CCC(P)/C=[N+](/[O-])O: 36.9 ± 0.7, -12.8 ± 0.6
- CC/C=C/N=N.CCC(C)ON → CC[C@H](/C=N\N)[C@H](C)[C@H](C)ON: 43.5 ± 0.8, -22.5 ± 0.8
- C=C[N+](=O)[O-].O → C=C[N+]([O-])(O)O: 52.6 ± 0.4, 38.3 ± 0.4
- O=[N+]([O-])/C=C\S.[SiH4] → O=[N+]([O-])C([SiH3])CS: 47.6 ± 0.5, -29.1 ± 0.5
- BC.O=[N+]([O-])/C=C/Cl → CBC(Cl)C[N+](=O)[O-]: 3.6 ± 0.6, -39.9 ± 0.6
- C#N.CN(C)/C=C/[N+](=O)[O-] → CN(C)C(C#N)/C=[N+](\[O-])O: 37.2 ± 0.7, -4.3 ± 0.7
- CS(=O)/C=C\[N+](=O)[O-].[SiH4] → CS(=O)([SiH3])=CC[N+](=O)[O-]: 43.2 ± 0.7, 4.1 ± 0.7